[4+2] cycloaddition, calculated (gas phase, no zero-point energy; relative to separate molecules; machine-learned potential)

(reaction energy, barrier; kcal/mol)
N=C(Cl)C=C=O.N=C(O)N=S → N=C(Cl)C1SN=C(O)NC1=O: -73.7 ± 2.1, 5.0 ± 2.1
C1=NC2=C(C1)C2.NC1=C(N=O)C1 → N[C@@]12C[C@]1(N=O)[C@H]1C[C@@]23CC3=N1: -56.0 ± 0.8, 6.7 ± 0.9
C=NSCC=S.CC#CC#CN → C=NSCC1SC(C)=C=C=C1N: -16.3 ± 0.8, 14.3 ± 0.9
C#COB(C)O.FC#CC(=S)N1OS1 → CB(O)OC1=CC(F)=C=C(N2OS2)S1: -68.3 ± 1.0, 15.3 ± 1.0
C=C1ON(O)C1=C.OC1=NC1=S → OC1=NC12CC1=C(CS2)ON1O: -27.7 ± 0.9, 24.9 ± 0.8
CC/C(F)=C\Cl.S=C1C=CCO1 → CC[C@]1(F)[C@@H]2C=C(OC2)S[C@@H]1Cl: 19.1 ± 0.8, 46.9 ± 0.9